Easiest reactions found, calculated (electronic energies, gas phase; products apart; from a machine-learned potential)

Reactant: C=CCC(O)(O)CC=O
Product: C=CCC(=O)O.C=CO
Reaction energy: 0.44 ± 0.02 eV
Barrier: 1.47 ± 0.02 eV

Reactant: C=CCC(O)(O)CC=O
Product: C=CC.O=CCC(=O)O
Reaction energy: 0.13 ± 0.02 eV
Barrier: 1.90 ± 0.02 eV

Reactant: C=CCC(O)(O)CC=O
Product: C=CCC(=O)CC=O.O
Reaction energy: 0.53 ± 0.02 eV
Barrier: 1.93 ± 0.02 eV

Reactant: C=CCC(O)(O)CC=O
Product: C=CC[C@@]1(O)C[C@H](O)O1
Reaction energy: 0.45 ± 0.02 eV
Barrier: 2.39 ± 0.02 eV

Reactant: C=CCC(O)(O)CC=O
Product: C=CCC(O)(O)/C=C\O
Reaction energy: 0.35 ± 0.02 eV
Barrier: 3.26 ± 0.02 eV

Reactant: COC(=O)CC(N)(O)O
Product: COC(=O)CC(=O)O.N
Reaction energy: 0.03 ± 0.03 eV
Barrier: 1.52 ± 0.03 eV

Reactant: COC(=O)CC(N)(O)O
Product: COC(=O)CC(N)=O.O
Reaction energy: -0.11 ± 0.03 eV
Barrier: 1.54 ± 0.03 eV

Reactant: COC(=O)CC(N)(O)O
Product: C=C(O)OC.NC(=O)O
Reaction energy: 0.79 ± 0.03 eV
Barrier: 1.71 ± 0.03 eV

Reactant: COC(=O)CC(N)(O)O
Product: COC(=O)CC(=N)O.O
Reaction energy: 0.46 ± 0.03 eV
Barrier: 2.24 ± 0.03 eV

Reactant: COC(=O)CC(N)(O)O
Product: COC(=O)/C=C(\N)O.O
Reaction energy: 0.40 ± 0.03 eV
Barrier: 2.47 ± 0.03 eV

Reactant: OC(O)CCF
Product: O.O=CCCF
Reaction energy: 0.55 ± 0.02 eV
Barrier: 1.96 ± 0.02 eV

Reactant: OC(O)CCF
Product: C=CC(O)O.F
Reaction energy: 0.69 ± 0.02 eV
Barrier: 2.76 ± 0.02 eV

Reactant: OC(O)CCF
Product: O.O/C=C/CF
Reaction energy: 0.87 ± 0.02 eV
Barrier: 3.08 ± 0.02 eV

Reactant: OC(O)CCF
Product: O.O/C=C\CF
Reaction energy: 0.85 ± 0.02 eV
Barrier: 3.11 ± 0.02 eV

Reactant: OC(O)CCF
Product: F.OC1CCO1
Reaction energy: 1.06 ± 0.02 eV
Barrier: 3.24 ± 0.02 eV

Reactant: OC(O)CCF
Product: CCF.O=CO
Reaction energy: 0.07 ± 0.02 eV
Barrier: 3.61 ± 0.02 eV

Reactant: OC(O)CCF
Product: O=C(O)CCF.[H][H]
Reaction energy: 0.44 ± 0.02 eV
Barrier: 3.69 ± 0.02 eV

Reactant: OC(O)CCF
Product: CC(F)C(O)O
Reaction energy: -0.07 ± 0.02 eV
Barrier: 4.01 ± 0.02 eV

Reactant: OC(O)(Cc1ccc(Cl)cc1)c1cccs1
Product: O.O=C(Cc1ccc(Cl)cc1)c1cccs1
Reaction energy: 0.26 ± 0.05 eV
Barrier: 1.96 ± 0.05 eV

Reactant: CSC(O)(O)CCF
Product: CS.O=C(O)CCF
Reaction energy: -0.14 ± 0.02 eV
Barrier: 1.57 ± 0.02 eV

Reactant: CSC(O)(O)CCF
Product: CSC(=O)CCF.O
Reaction energy: -0.08 ± 0.02 eV
Barrier: 1.77 ± 0.03 eV

Reactant: CSC(O)(O)CCF
Product: CS.OC(O)=CCF
Reaction energy: 0.88 ± 0.02 eV
Barrier: 2.38 ± 0.02 eV

Reactant: CSC(O)(O)CCF
Product: C=CC(O)(O)SC.F
Reaction energy: 0.64 ± 0.02 eV
Barrier: 2.72 ± 0.03 eV

Reactant: CSC(O)(O)CCF
Product: CS/C(O)=C/CF.O
Reaction energy: 0.78 ± 0.02 eV
Barrier: 3.00 ± 0.02 eV

Reactant: COC(=O)C(O)(O)CC(=O)O
Product: C=C(O)O.COC(=O)C(=O)O
Reaction energy: 1.41 ± 0.02 eV
Barrier: 1.73 ± 0.02 eV

Reactant: COC(=O)C(O)(O)CC(=O)O
Product: COC(=O)C(=O)CC(=O)O.O
Reaction energy: 0.65 ± 0.02 eV
Barrier: 1.96 ± 0.02 eV

Reactant: COC(=O)C(O)(O)CC(=O)O
Product: COC1(O)OC(=O)CC1(O)O
Reaction energy: 0.44 ± 0.02 eV
Barrier: 2.17 ± 0.02 eV

Reactant: COC(=O)C(O)(O)CC(=O)O
Product: CO.O=C(O)CC(=O)O.[C-]#[O+]
Reaction energy: 0.80 ± 0.02 eV
Barrier: 2.28 ± 0.02 eV

Reactant: COC(=O)C(O)(O)CC(=O)O
Product: COC1(O)OC(O)=CC1(O)O
Reaction energy: 1.43 ± 0.02 eV
Barrier: 2.53 ± 0.02 eV

Reactant: COC(=O)C(O)(O)CC(=O)O
Product: COC(=O)/C(O)=C\C(=O)O.O
Reaction energy: 0.87 ± 0.02 eV
Barrier: 3.01 ± 0.02 eV

Reactant: COC(=O)C(O)(O)CC(=O)O
Product: COC(=O)C(O)(O)C=C(O)O
Reaction energy: 1.03 ± 0.02 eV
Barrier: 3.31 ± 0.02 eV

Reactant: COC(=O)C(O)(O)CC(=O)O
Product: COC(=O)C(C)(O)O.O=C=O
Reaction energy: -0.19 ± 0.02 eV
Barrier: 3.35 ± 0.02 eV

Reactant: O=[N+]([O-])CC(O)(O)Cl
Product: Cl.O=C(O)C[N+](=O)[O-]
Reaction energy: -0.04 ± 0.02 eV
Barrier: 1.02 ± 0.02 eV

Reactant: O=[N+]([O-])CC(O)(O)Cl
Product: Cl.O=[N+]([O-])C=C(O)O
Reaction energy: 0.35 ± 0.03 eV
Barrier: 1.32 ± 0.02 eV

Reactant: O=[N+]([O-])CC(O)(O)Cl
Product: C=[N+]([O-])O.O=C(O)Cl
Reaction energy: 0.73 ± 0.02 eV
Barrier: 1.68 ± 0.03 eV

Reactant: O=[N+]([O-])CC(O)(O)Cl
Product: O=C(O)CN(O)OCl
Reaction energy: 1.45 ± 0.02 eV
Barrier: 1.74 ± 0.02 eV

Reactant: O=[N+]([O-])CC(O)(O)Cl
Product: O=C(O)CCl.O=NO
Reaction energy: -0.10 ± 0.02 eV
Barrier: 1.82 ± 0.03 eV

Reactant: O=[N+]([O-])CC(O)(O)Cl
Product: [O-]/[N+](O)=C\C(O)(O)Cl
Reaction energy: 0.66 ± 0.02 eV
Barrier: 2.96 ± 0.03 eV

Reactant: O=[N+]([O-])CC(O)(O)Cl
Product: O=NOCC(O)(O)Cl
Reaction energy: 0.14 ± 0.02 eV
Barrier: 2.97 ± 0.02 eV

Reactant: CC(O)(O)C1CCC1
Product: CC(=O)C1CCC1.O
Reaction energy: 0.37 ± 0.01 eV
Barrier: 1.94 ± 0.01 eV

Reactant: CC(O)(O)C1CCC1
Product: C=C(O)C1CCC1.O
Reaction energy: 0.86 ± 0.01 eV
Barrier: 2.88 ± 0.01 eV

Reactant: CC(O)(O)C1CCC1
Product: CC(O)=C1CCC1.O
Reaction energy: 0.87 ± 0.01 eV
Barrier: 2.99 ± 0.01 eV

Reactant: CC(O)(O)C1CCC1
Product: C.O=C(O)C1CCC1
Reaction energy: -0.12 ± 0.01 eV
Barrier: 3.43 ± 0.01 eV

Reactant: CC(O)(O)C1CCC1
Product: C1CCC1.CC(=O)O
Reaction energy: 0.06 ± 0.01 eV
Barrier: 3.52 ± 0.02 eV

Reactant: CC(O)(O)c1ccc(Cl)cc1
Product: CC(=O)c1ccc(Cl)cc1.O
Reaction energy: 0.25 ± 0.03 eV
Barrier: 1.93 ± 0.03 eV

Reactant: CC(O)(O)c1ccc(Cl)cc1
Product: C=C(O)c1ccc(Cl)cc1.O
Reaction energy: 0.78 ± 0.03 eV
Barrier: 2.93 ± 0.03 eV

Reactant: CC(O)(O)c1ccc(Cl)cc1
Product: CC(=O)O.Clc1ccccc1
Reaction energy: -0.04 ± 0.03 eV
Barrier: 3.35 ± 0.03 eV

Reactant: CC(O)(O)c1ccc(Cl)cc1
Product: C.O=C(O)c1ccc(Cl)cc1
Reaction energy: -0.22 ± 0.03 eV
Barrier: 3.48 ± 0.03 eV

Reactant: CC(O)(O)c1ccc(Cl)cc1
Product: OC1(O)C[C@]12C=C[C@H](Cl)C=C2
Reaction energy: 1.91 ± 0.03 eV
Barrier: 4.02 ± 0.03 eV

Reactant: CC(=O)NC(O)(O)CF
Product: CC(=N)O.O=C(O)CF
Reaction energy: 0.65 ± 0.03 eV
Barrier: 0.82 ± 0.03 eV

Reactant: CC(=O)NC(O)(O)CF
Product: CC(=O)NC(=O)CF.O
Reaction energy: 0.39 ± 0.03 eV
Barrier: 2.05 ± 0.03 eV

Reactant: CC(=O)NC(O)(O)CF
Product: C=C(O)NC(O)(O)CF
Reaction energy: 1.20 ± 0.03 eV
Barrier: 3.01 ± 0.03 eV

Reactant: CC(O)(O)c1ccncc1
Product: CC(=O)c1ccncc1.O
Reaction energy: 0.31 ± 0.03 eV
Barrier: 1.96 ± 0.03 eV

Reactant: CC(O)(O)c1ccncc1
Product: C=C(O)c1ccncc1.O
Reaction energy: 0.78 ± 0.03 eV
Barrier: 2.99 ± 0.03 eV

Reactant: CC(O)(O)c1ccncc1
Product: C[C@@]1(O)O[C@@]12C=CN=CC2
Reaction energy: 1.87 ± 0.03 eV
Barrier: 3.36 ± 0.03 eV

Reactant: CC(O)(O)c1ccncc1
Product: CC(=O)O.c1ccncc1
Reaction energy: -0.03 ± 0.03 eV
Barrier: 3.42 ± 0.03 eV

Reactant: CC(O)(O)c1ccncc1
Product: C.O=C(O)c1ccncc1
Reaction energy: -0.15 ± 0.03 eV
Barrier: 3.52 ± 0.03 eV

Reactant: CC(O)(O)C(F)F
Product: CC(=O)C(F)F.O
Reaction energy: 0.54 ± 0.02 eV
Barrier: 2.04 ± 0.02 eV

Reactant: CC(O)(O)C(F)F
Product: C[C@@]1(O)O[C@H]1F.F
Reaction energy: 1.23 ± 0.02 eV
Barrier: 2.96 ± 0.02 eV

Reactant: CC(O)(O)C(F)F
Product: C=C(O)C(F)F.O
Reaction energy: 0.94 ± 0.02 eV
Barrier: 3.22 ± 0.02 eV

Reactant: CC(O)(O)C(F)F
Product: CC(F)C(=O)O.F
Reaction energy: -0.15 ± 0.02 eV
Barrier: 3.27 ± 0.02 eV

Reactant: CC(O)(O)C(F)F
Product: CC(O)=C(F)F.O
Reaction energy: 1.21 ± 0.02 eV
Barrier: 3.47 ± 0.02 eV

Reactant: CC(O)(O)C(F)F
Product: C.O=C(O)C(F)F
Reaction energy: 0.26 ± 0.02 eV
Barrier: 3.74 ± 0.02 eV

Reactant: CC(O)(O)C(F)F
Product: CC(=O)O.FCF
Reaction energy: 0.05 ± 0.02 eV
Barrier: 3.76 ± 0.02 eV